Isomers, calculated energies in eV (gas phase, no zero-point energy; best shapes found; ±0.03 eV)

isomer,energy
CC(C)=C1N=COC1=N,0.00
C=C(C)c1ncoc1N,0.11
C=C(C)C1=NCOC1=N,0.25
C=C(C)C1N=COC1=N,0.41
C=C(C)[C@]12N=CO[C@H]1N2,1.35